Easiest reactions found, calculated (gas phase, no zero-point energy; reactants and products apart; from a machine-learned potential)

Reactant: C/C=C(C)\C(=C\C(C)C)NS
Product: CC1=C(NS)[C@@H](C(C)C)[C@H]1C
Reaction energy: +19 ± 3 kJ/mol
Barrier: 174 ± 3 kJ/mol

Reactant: N#CC(=O)C(N)(S)CF
Product: N#CC(=O)C([NH3+])([S-])CF
Reaction energy: +40 ± 3 kJ/mol
Barrier: 106 ± 3 kJ/mol

Reactant: N#CC(=O)C(N)(S)CF
Product: N#C[C@@]1(O)S[C@@]1(N)CF
Reaction energy: +5 ± 3 kJ/mol
Barrier: 160 ± 3 kJ/mol

Reactant: N#CC(=O)C(N)(S)CF
Product: N=C=C=O.NC(=S)CF
Reaction energy: +185 ± 3 kJ/mol
Barrier: 209 ± 3 kJ/mol

Reactant: N#CC(=O)C(N)(S)CF
Product: C#N.NC(=S)CF.[C-]#[O+]
Reaction energy: +13 ± 3 kJ/mol
Barrier: 219 ± 3 kJ/mol

Reactant: N#CC(=O)C(N)(S)CF
Product: N/C(S)=C/F.N=C=C=O
Reaction energy: +274 ± 3 kJ/mol
Barrier: 311 ± 3 kJ/mol

Reactant: C=C(CS)N([O-])[S+]=O.CBCCN.N=C=O
Product: C=C(CS)N(O)SOC(=N)OB(C)CCN
Reaction energy: -251 ± 5 kJ/mol
Barrier: 82 ± 5 kJ/mol

Reactant: CC1=C(NS)CC1
Product: C=C(C)C(=C)NS
Reaction energy: -33 ± 2 kJ/mol
Barrier: 149 ± 2 kJ/mol

Reactant: CC1=C(NS)CC1
Product: C=C1CCC1=N.S
Reaction energy: +25 ± 2 kJ/mol
Barrier: 196 ± 9 kJ/mol

Reactant: CC1=C(NS)CC1
Product: CCC(C)=C=[NH+][S-]
Reaction energy: +63 ± 2 kJ/mol
Barrier: 253 ± 2 kJ/mol

Reactant: CC1=C(NS)CC1
Product: CCC(C)=C=NS
Reaction energy: -5 ± 2 kJ/mol
Barrier: 388 ± 2 kJ/mol